Calculated barriers (gas phase, no zero-point energy; relative to the pair in contact; closed-shell steps only; ±0.7 kcal/mol)

N#C/C=C\c1cc[cH:1][o:2]1.[O-]N=[O:3] → N#C\C=C/C(=C/C=[CH:1]/[O:3]N=O)[O-:2] (two become one): broken C1–O2; formed C1–O3; barrier 44.1 kcal/mol

N#C/C=C\[c:1]1ccc[o:2]1.[O-]N=[O:3] → N#C\C=C/[C:1](=C\C=C/[O-:2])[O:3]N=O (two become one): broken C1–O2; formed C1–O3; barrier 50.5 kcal/mol

N#C/[CH:2]=[CH:1]/CO.[O-][N:4]=[O:3] → N#C[C@H:2]([C@@H:1](CO)[O-:3])[N:4]=O (two become one): broken O3–N4; formed C1–O3, C2–N4; barrier 30.0 kcal/mol

N#C/C=C/[CH2:1][OH:2].[O-][N:4]=[O:3] → N#C/C=C/[CH:1]([O-:2])[N:4]=O.[OH2:3] (exchange): broken C1–H5, O2–H6, O3–N4; formed C1–N4, H5–O3, H6–O3; barrier 37.8 kcal/mol

N#[C:2]/[CH:1]=C/CO.[O-]N=[O:3] → N#[C-:2].O=N[O:3]/[CH:1]=C\CO (substitution at carbon): broken C1–C2; formed C1–O3; barrier 74.0 kcal/mol

FC(F)(F)/[CH:1]=C/C#[N:2].O=[N+:4]=[O:3] → O=[N+:4]1[N:2]=C=C[CH:1](C(F)(F)F)[O:3]1 ([4+2] cycloaddition): formed C1–O3, N2–N4; barrier 60.6 kcal/mol

CO/C=[CH:1]/C#[N:2].O=[N+:4]=[O:3] → COC=[C:1]=C=[N:2][N+:4](=O)[OH:3] (addition): broken C1–H5; formed N2–N4, H5–O3; barrier 53.8 kcal/mol

CO/C=[CH:1]/C#[N:2].O=[N+:3]=O → C/[O+]=C\[C:1]#C[NH:2][N+:3](=O)[O-] (addition): broken C1–H4; formed N2–H4, N2–N3; barrier 109.7 kcal/mol